Loss of hydrogen sulfide, calculated reaction energy (gas phase, no zero-point energy; products apart; closed-shell steps only; ±3 kJ/mol)

(reaction energy; kJ/mol)
C=CNC(S)C=C>>C=C=CNC=C.S  133
NSBC(=C=O)C=C(S)S>>NS/[BH-]=C(/C#[O+])C=C=S.S  100
CSC(F)(F)C(C)(S)CO>>C=C(CO)C(F)(F)SC.S  102
C=CC(S)N/C=C/C(C)=O>>C=C/C=N/C=C/C(C)=O.S  58
CS[C@@](C)(F)[C@@H](C)S>>C=CC(C)(F)SC.S  89
C=N/N=C1\OCCC1(O)S>>C=N/N=C1\OCCC1=O.S  66